[1,3] hydrogen shift, calculated barrier and reaction energy (gas phase, no zero-point energy; closed-shell steps only; from a machine-learned potential)

barrier, reaction energy in eV
CC(=O)CC([O-])C(C)=O>>CC(=O)C(O)/C=C(\C)[O-]  1.35 ± 0.02  -0.02 ± 0.02
CC(=N)CC(=N)O>>CC(=N)CC(N)=O  1.52 ± 0.02  -0.59 ± 0.02
CC#CCC(=O)C([O-])CCl>>CC#CCC(=O)C(O)[CH-]Cl  1.53 ± 0.03  0.91 ± 0.03
CN(C)C1C=CN=C1O>>CN(C)C1C=CNC1=O  1.83 ± 0.03  -0.48 ± 0.03
CCC(CS)CC(N)=O>>CCC(CS)CC(=N)O  2.11 ± 0.03  0.52 ± 0.03
CN/C(Br)=N/CC(C)N>>C/N=C(\Br)NCC(C)N  2.14 ± 0.03  0.06 ± 0.03
C1=N[SiH2]C=c2oncc2=1>>c1noc2c[siH]ncc12  2.20 ± 0.03  -1.53 ± 0.03
CCCC1(O)CCNC1=O>>CCCC1(O)CCN=C1O  2.34 ± 0.03  0.59 ± 0.03
O=N/C=C(\O)CO>>OCC(O)=C=NO  2.65 ± 0.02  0.56 ± 0.02
C=C(F)C(C)(F)C(=S)CC>>C=C(F)C(C)(F)/C(S)=C/C  2.70 ± 0.03  0.05 ± 0.03